Computed reactant, transition state and product (electronic energies, gas phase; from a machine-learned potential, ±0.03 eV)

C#CCOC(=S)CC(=O)O → C=C=CSC(=O)CC(=O)O ([3,3] sigmatropic shift)

Reactant (Å):
C 1.3 -1.1 -0.2
C 0.2 -0.1 -0.4
S -0.1 0.5 -1.9
O -0.5 0.1 0.7
C -1.6 1.0 0.7
C 2.7 -0.5 -0.1
O 3.7 -0.9 -0.5
O 2.6 0.7 0.7
C -2.8 0.4 0.1
C -3.8 -0.1 -0.3
H 1.1 -1.7 0.7
H 1.4 -1.8 -1.0
H -1.3 1.9 0.1
H -1.7 1.3 1.7
H 3.5 1.0 0.7
H -4.7 -0.6 -0.6

Transition state (Å), 1.43 eV above it:
C 1.2 -1.2 -0.2
C -0.0 -0.2 -0.2
S -0.8 -0.0 -1.7
O -0.3 0.3 0.9
C -1.7 0.9 1.3
C 2.5 -0.5 -0.3
O 3.5 -1.0 -0.6
O 2.5 0.8 -0.1
C -2.8 0.5 0.4
C -2.7 0.2 -0.8
H 1.2 -1.7 0.8
H 1.1 -1.9 -1.0
H -1.5 2.0 1.3
H -1.8 0.5 2.3
H 3.4 1.2 -0.2
H -3.4 -0.0 -1.6

Product (Å), at -0.62 eV:
C 1.4 -1.3 -0.8
C 0.2 -0.8 -0.1
S -1.1 -0.5 -1.4
O 0.0 -0.6 1.0
C -2.3 1.9 1.4
C 2.6 -0.6 -0.2
O 3.6 -1.1 0.3
O 2.6 0.7 -0.5
C -2.4 0.9 0.5
C -2.5 -0.1 -0.3
H 1.5 -2.4 -0.6
H 1.4 -1.2 -1.9
H -2.6 2.9 1.1
H -1.9 1.7 2.4
H 3.3 1.2 -0.1
H -3.4 -0.7 -0.4

Bond lengths, start to saddle to product (Å; atoms in order): O4-C5 1.44, 1.63, 3.46; S3-C10 4.10, 2.04, 1.76


CC(C)(F)O/N=C(/N)NS → CC(C)(F)O/N=C(/[NH3+])[N-]S ([1,3] hydrogen shift)

Reactant (Å):
C 1.9 -1.4 1.0
C 1.4 -0.4 0.1
C 1.8 -0.6 -1.4
F 1.9 0.9 0.4
O -0.0 -0.3 0.3
N -0.6 0.5 -0.7
C -1.8 0.9 -0.3
N -2.7 1.4 -1.3
N -2.4 0.6 0.9
S -1.7 1.1 2.4
H 1.5 -2.4 0.8
H 2.9 -1.4 1.0
H 1.5 -1.1 2.0
H 2.8 -0.7 -1.4
H 1.3 -1.6 -1.7
H 1.4 0.2 -2.0
H -2.2 1.5 -2.2
H -3.1 2.3 -1.0
H -3.4 0.6 0.9
H -1.1 -0.1 2.7

Transition state (Å), 2.11 eV above it:
C 2.2 -0.9 1.1
C 1.5 -0.1 0.1
C 1.9 -0.3 -1.3
F 1.8 1.2 0.4
O 0.1 -0.3 0.3
N -0.7 0.3 -0.6
C -1.8 0.6 -0.1
N -2.8 1.2 -1.0
N -2.6 0.5 1.0
S -2.1 -0.0 2.5
H 2.1 -2.0 0.9
H 3.3 -0.7 1.1
H 1.8 -0.7 2.1
H 3.0 -0.2 -1.4
H 1.7 -1.4 -1.6
H 1.4 0.3 -2.0
H -3.0 0.6 -1.8
H -2.6 2.1 -1.3
H -3.5 1.1 0.0
H -2.3 -1.3 2.4

Product (Å), at 1.53 eV:
C 2.0 -1.2 1.0
C 1.2 -0.4 0.1
C 1.6 -0.6 -1.4
F 1.5 0.9 0.3
O -0.1 -0.7 0.3
N -1.0 0.0 -0.6
C -1.8 0.7 0.1
N -2.6 1.5 -1.0
N -2.3 1.0 1.3
S -1.8 0.4 2.7
H 1.9 -2.3 0.9
H 3.1 -1.0 0.9
H 1.7 -1.0 2.1
H 2.7 -0.4 -1.5
H 1.5 -1.7 -1.7
H 1.0 0.0 -2.0
H -2.6 1.0 -1.8
H -2.2 2.4 -1.1
H -3.6 1.7 -0.6
H -0.8 -0.4 2.3

Bond lengths, start to saddle to product (Å; atoms in order): N9-H19 1.01, 1.41, 2.31; N8-H19 2.42, 1.23, 1.02


CSSN1[C@H](OCSN)[C@@H]1O → CSSNC(C=O)OCSN

Reactant (Å):
C 3.0 -3.0 0.7
S 3.2 -1.3 1.1
S 1.4 -0.6 1.5
N 0.7 -0.4 -0.0
C 1.3 0.6 -0.9
O 1.3 0.4 -2.2
C 0.0 0.9 -0.2
O -1.1 0.9 -1.0
C -2.2 0.3 -0.3
S -2.9 1.1 1.1
N -3.7 2.4 0.3
H 3.9 -3.5 0.5
H 2.5 -3.5 1.6
H 2.3 -3.1 -0.2
H 2.2 1.1 -0.5
H 0.4 0.3 -2.5
H -0.0 1.5 0.7
H -1.9 -0.7 0.0
H -3.0 0.2 -1.1
H -3.3 3.3 0.5
H -4.7 2.4 0.5

Transition state (Å), 1.57 eV above it:
C 2.6 -3.5 0.6
S 2.6 -1.8 1.4
S 0.7 -1.3 1.1
N 0.6 -0.6 -0.4
C 1.1 1.2 -1.5
O 1.3 0.4 -2.5
C 0.2 0.8 -0.4
O -1.1 1.0 -0.9
C -2.1 0.5 -0.1
S -2.4 1.4 1.5
N -3.2 2.8 0.9
H 3.6 -3.9 0.7
H 1.9 -4.1 1.1
H 2.4 -3.4 -0.5
H 1.7 2.1 -1.5
H 0.9 -0.5 -2.0
H 0.4 1.4 0.5
H -1.9 -0.5 0.2
H -3.0 0.6 -0.6
H -2.7 3.6 1.0
H -4.1 2.9 1.3

Product (Å), at -0.95 eV:
C 3.1 -2.7 0.1
S 2.3 -1.5 1.3
S 0.3 -2.0 1.1
N -0.3 -1.3 -0.3
C 0.9 0.5 -1.4
O 1.5 -0.3 -2.0
C -0.2 0.1 -0.4
O -1.3 0.8 -0.8
C -2.4 0.7 0.1
S -2.2 1.7 1.6
N -2.4 3.2 0.9
H 4.2 -2.5 0.1
H 2.8 -3.7 0.3
H 2.7 -2.4 -0.9
H 0.9 1.6 -1.6
H 0.0 -1.8 -1.1
H 0.1 0.6 0.6
H -2.5 -0.3 0.4
H -3.3 1.0 -0.4
H -1.6 3.8 1.0
H -3.2 3.7 1.4

Bond lengths, start to saddle to product (Å; atoms in order): N4-C5 1.48, 2.19, 2.46; O6-H16 0.96, 1.05, 2.32; N4-H16 2.60, 1.65, 1.01